Isomers by computed energy, kJ/mol (gas phase, electronic energies; best shapes found; machine-learned potential)

| isomer | energy |
|---|---|
| C=C(C)SC(Br)=C=O | 0 |
| CC(=S)COC#CBr | 177 ± 2 |
| C/C(S)=C\OC#CBr | 191 ± 2 |
| C=C([S-])C[O+]=C=CBr | 320 ± 9 |

| isomer | energy |
|---|---|
| C[C@H]1S[C@]1(N)[Si@@](C)(O)S | 0 |
| C[C@@H](C(=[NH2+])S)[Si@@](C)(O)[S-] | 21 ± 3 |
| C=C[C@](N)(S)[Si@@](C)(O)S | 43 ± 3 |
| C=C[C@]([NH3+])([S-])[Si@@](C)(O)S | 100 ± 3 |

| isomer | energy |
|---|---|
| CC1CSC(=O)CO1 | 0 |
| CC[C@H]1SC(=O)[C@H]1O | 6 ± 2 |
| C/C=C/SC(=O)CO | 38 ± 2 |

| isomer | energy |
|---|---|
| COCCC(=O)C1CCOC1 | 0 |
| COCC/C(O)=C1/CCOC1 | 28 ± 2 |
| C=C(CC=O)C(O)CCOC | 43 ± 2 |

| isomer | energy |
|---|---|
| C=C(C)CNOC(C)=O | 0 |
| C=C1CNOC(C)OC1 | 75 ± 3 |
| C=C(C)CNOC(=C)O | 109 ± 3 |

| isomer | energy |
|---|---|
| O/C=C1\CNC=N1 | 0 |
| O=CC1=NCNC1 | 3 ± 2 |
| C=NC(C=N)C=O | 75 ± 2 |
| C=NC/N=C/C=O | 85 ± 2 |
| O=CC1=NC[NH2+][CH-]1 | 166 ± 2 |

| isomer | energy |
|---|---|
| C=C[C@]1(C)N=N[C@H]1CBr | 0 |
| CC12CCN1N=C2CBr | 17 ± 3 |
| C=CN1NC(CBr)=C1C | 34 ± 3 |

| isomer | energy |
|---|---|
| CC1(Cl)COC(=O)O1 | 0 |
| CC(=O)OCC(=O)Cl | 10 ± 2 |
| CC(=O)COC(=O)Cl | 46 ± 2 |
| C=C(Cl)COC(=O)O | 46 ± 2 |
| CC(Cl)(C=O)OC=O | 79 ± 2 |

| isomer | energy |
|---|---|
| O=C1CCSC(F)=N1 | 0 |
| C=CC(=O)NC(F)=S | 47 ± 2 |
| OC1=CCSC(F)=N1 | 48 ± 2 |
| C=CC(=O)/N=C(/F)S | 69 ± 2 |
| C=CSC(F)N=C=O | 76 ± 2 |
| CC1C(=O)N1C(F)=S | 162 ± 2 |

| isomer | energy |
|---|---|
| CN/C=C/C(C)CS | 0 |
| CNC[C@H]1SC[C@@H]1C | 10 ± 2 |
| C=CC(CNC)SC | 32 ± 2 |